Calculated reactions, lowest barriers found (gas phase, electronic energies; reactants and products apart; closed-shell steps only; from a machine-learned potential)

Reactions of CC1(N)SCS1
→ C=S.CC(N)=S: barrier 121 ± 2 kJ/mol, reaction energy 64 ± 2 kJ/mol  (retro-[2+2] cycloaddition)
→ C=C(N)SCS: barrier 312 ± 2 kJ/mol, reaction energy 27 ± 2 kJ/mol


Reactions of C=C1C=NOC1C
→ C=CC(=C)/C=N\O: barrier 289 ± 2 kJ/mol, reaction energy 64 ± 2 kJ/mol
→ CC1C/C1=C/N=O: barrier 292 ± 2 kJ/mol, reaction energy 184 ± 9 kJ/mol  ([1,5] shift of a group)
→ C=C1[C@@H](C)[C@@H]1N=O: barrier 301 ± 9 kJ/mol, reaction energy 192 ± 2 kJ/mol  ([1,3] shift of a group)
→ C=C1[C]NOC1C: barrier 311 ± 2 kJ/mol, reaction energy 148 ± 2 kJ/mol  ([1,2] hydrogen shift)
→ C=CC(=C)CN=O: barrier 369 ± 2 kJ/mol, reaction energy 126 ± 2 kJ/mol


Reactions of C=C(CC)N=C=NC
→ CCC1=N/C(=N/C)C1: barrier 148 ± 2 kJ/mol, reaction energy 21 ± 2 kJ/mol  (ring closure (ring of 4))
→ CC/C(C)=N/C1=NC1: barrier 268 ± 2 kJ/mol, reaction energy 81 ± 2 kJ/mol
→ C=C=CC.CNC#N: barrier 274 ± 2 kJ/mol, reaction energy 124 ± 2 kJ/mol
→ CCC(CC)=NC#N: barrier 275 ± 9 kJ/mol, reaction energy -77 ± 2 kJ/mol  ([1,5] shift of a group)
→ CCC1=NC(C)=NC1: barrier 278 ± 9 kJ/mol, reaction energy -118 ± 2 kJ/mol
→ C=N[C]/N=C(\C)CC: barrier 285 ± 3 kJ/mol, reaction energy 117 ± 2 kJ/mol  ([1,6] hydrogen shift)
→ C=C.C=C=N/C=N\C: barrier 294 ± 2 kJ/mol, reaction energy 172 ± 2 kJ/mol  (loss of ethylene)
→ CN=C=NC1(C)CC1: barrier 344 ± 9 kJ/mol, reaction energy 37 ± 2 kJ/mol


Reactions of CC/C(=C\CCl)CNC
→ C=C/C(=C\C)CNC.Cl: barrier 194 ± 3 kJ/mol, reaction energy 67 ± 3 kJ/mol  (loss of hydrogen chloride)
→ C=C/C(=C\NC)CC.Cl: barrier 216 ± 3 kJ/mol, reaction energy 46 ± 3 kJ/mol  (loss of hydrogen chloride)
→ C=C(/C=C/Cl)CC.CN: barrier 318 ± 3 kJ/mol, reaction energy 64 ± 3 kJ/mol  (loss of methylamine)
→ C.C=C(/C=C\Cl)CNC: barrier 346 ± 9 kJ/mol, reaction energy 86 ± 3 kJ/mol  (loss of methane)


Reactions of C#CP/C=C/F.C=C1CCC1=O
→ C#CP[C@@H]1CC2=C(CC2)O[C@H]1F: barrier 121 ± 4 kJ/mol, reaction energy -112 ± 4 kJ/mol  ([4+2] cycloaddition)
→ C#C/[PH+]=C/C(F)CC1=C([O-])CC1: barrier 126 ± 9 kJ/mol, reaction energy 110 ± 9 kJ/mol  (addition)
→ C#CPCC(F)CC1=CCC1=O: barrier 145 ± 4 kJ/mol, reaction energy -118 ± 4 kJ/mol  (addition)


Reactions of CN(/C=C/[O-])[S+]=O
→ CN1SO[C@@H]2O[C@@H]21: barrier 97 ± 2 kJ/mol, reaction energy 71 ± 2 kJ/mol


Reactions of CCP(/C(C)=C/O)C(C)NN
→ C/C(CO)=P\C(C)NN.C=C: barrier 265 ± 3 kJ/mol, reaction energy 150 ± 3 kJ/mol  (loss of ethylene)
→ CCP([C@H](C)C=O)[C@@H](C)NN: barrier 284 ± 3 kJ/mol, reaction energy -16 ± 3 kJ/mol  ([1,3] hydrogen shift)
→ C=CP(CC)/C(C)=C/O.NN: barrier 321 ± 3 kJ/mol, reaction energy 85 ± 3 kJ/mol


Reactions of C=C(C/N=N\[SiH3])OCC
→ C=C.CC(=O)C/N=N\[SiH3]: barrier 206 ± 3 kJ/mol, reaction energy 36 ± 3 kJ/mol  (loss of ethylene)
→ CCOC1CN=N[SiH2]C1: barrier 228 ± 3 kJ/mol, reaction energy -94 ± 3 kJ/mol
→ CCOC1(C)CN=N[SiH2]1: barrier 233 ± 3 kJ/mol, reaction energy -75 ± 3 kJ/mol


Reactions of BrC1CBSC1.CC(Cl)(Br)BO
→ C[C@@](Cl)(Br)BOBC[C@H](Br)CS: barrier 59 ± 4 kJ/mol, reaction energy -30 ± 4 kJ/mol
→ C[C@@](Cl)(Br)BOB1C[C@H](Br)CS1.[H][H]: barrier 140 ± 4 kJ/mol, reaction energy -69 ± 4 kJ/mol
→ CC(Cl)Br.OB[C@@H]1BSC[C@H]1Br: barrier 228 ± 4 kJ/mol, reaction energy -4 ± 4 kJ/mol
→ CC(Cl)Br.OBC1(Br)CBSC1: barrier 260 ± 4 kJ/mol, reaction energy 3 ± 4 kJ/mol


Reactions of C[BH-](C)O[S+](C)C(C)=O
→ CB(C)O[S+](C)[C-](C)O: barrier 155 ± 3 kJ/mol, reaction energy -43 ± 3 kJ/mol  ([1,5] hydrogen shift)


Reactions of C#CCOC(=C)PN
→ C=C=CCC(=O)PN: barrier 123 ± 2 kJ/mol, reaction energy -99 ± 2 kJ/mol  ([3,3] sigmatropic shift)
→ C#CCO/C(C)=P\N: barrier 206 ± 2 kJ/mol, reaction energy -5 ± 2 kJ/mol  ([1,3] hydrogen shift)
→ C=C1OCC=CP1N: barrier 226 ± 9 kJ/mol, reaction energy -158 ± 2 kJ/mol
→ C#CCO.C=C=PN: barrier 282 ± 2 kJ/mol, reaction energy 106 ± 2 kJ/mol


Reactions of CCC(=S)C(F)Cl
→ CC/C(=C\F)SCl: barrier 210 ± 9 kJ/mol, reaction energy 17 ± 2 kJ/mol  ([1,3] shift of a group)
→ CC/C(S)=C(/F)Cl: barrier 249 ± 2 kJ/mol, reaction energy 13 ± 2 kJ/mol
→ C/C=C(/S)C(F)Cl: barrier 251 ± 2 kJ/mol, reaction energy 9 ± 2 kJ/mol  ([1,3] hydrogen shift)
→ CC/C(S)=C(\F)Cl: barrier 266 ± 2 kJ/mol, reaction energy 16 ± 2 kJ/mol  ([1,3] hydrogen shift)
→ C/C=C1/SC1Cl.F: barrier 305 ± 2 kJ/mol, reaction energy 85 ± 2 kJ/mol  (loss of hydrogen fluoride)